Loss of hydrogen sulfide, calculated (electronic energies, gas phase; products apart; closed-shell steps only; machine-learned potential, ±0.02 eV)

reaction energy in eV
- CCCC([SiH3])CCS → C=CC([SiH3])CCC.S: 0.81
- CC[C@@](C)(S)S[C@H](C)Br → C=C(CC)SC(C)Br.S: 0.95
- CC(Cl)C1(S)COC1 → CC(Cl)=C1COC1.S: 0.97
- C=C1C(C)=C(S)C1S → C=C1C=C(S)C1=C.S: 1.13
- CCC(C)(S)CCl → C=C(CC)CCl.S: 0.94
- NC#CP(S)CO → N=C=C=PCO.S: 1.46
- C=C(CCl)C(=N)S → C=C(C#N)CCl.S: 0.33
- COC[C@@H](C)[C@@H](N)[C@@H](O)S → COC[C@@H](C)[C@@H](N)C=O.S: 0.55
- CC/C(=C\CS)OC → C=C/C(=C/C)OC.S: 0.90
- C=NS/C(=C/N)NC(N)(O)S → C=NSC(=C/N)/N=C(/N)O.S: -0.11